Addition, calculated barrier and reaction energy (gas phase, no zero-point energy; relative to separate molecules; closed-shell steps only; ±0.8 kcal/mol)

(barrier, reaction energy; kcal/mol)
CBC.CP(C)c1ccccn1>>CB(C)[C@@H]1C=CC=N[C@H]1P(C)C  21.5  0.5
C#CC(=N)Cl.O=C1[C@@H](Cl)[C@H]1F>>C#C[C@](N)(Cl)OC1=C(Cl)[C@H]1F  29.2  -4.4
B.NCc1ccccn1>>BC1C=CCC(CN)=N1  33.7  -3.9
F.O=Cc1ccccn1>>OC(F)c1ccccn1  35.4  -10.2
BC.C#CCc1ccccn1>>C#CCC1(BC)C=CCC=N1  38.5  0.6
BO.FC(F)(F)Oc1ccccn1>>OB[C@@H]1C=C[C@@H](OC(F)(F)F)N=C1  38.9  1.2
CN(C)c1ccccn1.[SiH4]>>CN(C)[C@@H]1C=C[C@@H]([SiH3])C=N1  42.3  8.3
CCc1ccccn1.[SiH4]>>CCC1=NC([SiH3])C=CC1  44.3  1.9
C=Cc1ccccn1.P>>PCCc1ccccn1  48.3  -22.8
C1=CCC=C1.Clc1ccccn1>>ClC1(C2C=CC=C2)CC=CC=N1  50.9  6.0
C#N.OCc1ccccn1>>N=COCc1ccccn1  55.1  -11.5
CBC.O=C(O)c1ccccn1>>CB(C)C1C=CNC(C(=O)O)=C1  60.0  -3.1
c1cc[nH]c1.c1ccncc1>>C1=CC[C@@H]([C@H]2C=CN=C2)N=C1  63.0  24.7
BO.CP(C)c1ccccn1>>BOC1C=C(P(C)C)N=CC1  64.2  17.7
F.c1ccncc1>>FC1C=NC=CC1  68.1  21.3